[R]C(C)=NO ([1,3] hydrogen shift): calculated barriers against R (electronic energies, gas phase; closed-shell steps only; lowest routes found; machine-learned potential)

R = trifluoromethyl: C/C(=N\O)C(F)(F)F → CC(N=O)C(F)(F)F

| R | barrier (kJ/mol) | reaction energy (kJ/mol) |
|---|---|---|
| trifluoromethoxy | 339 ± 3 | 70 ± 3 |
| trifluoromethyl | 341 ± 2 | 66 ± 2 |
| cyanomethyl | 349 ± 2 | 71 ± 2 |
| fluoro | 346 ± 1 | 75 ± 2 |
| phenoxy | 348 ± 3 | 76 ± 3 |
| cyano | 340 ± 2 | 78 ± 2 |
| tert-butyl | 348 ± 2 | 76 ± 2 |
| 4-aminophenyl | 342 ± 3 | 81 ± 3 |
| chloro | 338 ± 1 | 68 ± 1 |
| chloromethyl | 348 ± 2 | 76 ± 2 |
| cyclopropyl | 347 ± 2 | 74 ± 2 |
| benzyl | 353 ± 3 | 76 ± 3 |
| 2-oxopropyl | 351 ± 2 | 70 ± 2 |
| methoxy | 359 ± 2 | 96 ± 2 |